[1,3] hydrogen shift, calculated reaction energy and barrier (gas phase, electronic energies; closed-shell steps only; from a machine-learned potential, ±0.6 kcal/mol)

reaction energy, barrier in kcal/mol
N=C(O)C(F)=C=C=S → NC(=O)C(F)=C=C=S: -10.9, 37.2
O=N[C@@H]1O[C@@H](Cl)P1 → O/N=C1/OC(Cl)P1: -19.4, 56.6
CC1=NC(SS)CC(=O)C1 → C=C1CC(=O)CC(SS)N1: 3.4, 67.1
C/C=C/C(N)C(=N)CC → C/C=[C-]/C([NH3+])C(=N)CC: 62.2, 74.3
C[C@@H]1C[C@H]1[C@@H](C)C(=O)Cl → C/C(=C(/O)Cl)[C@@H]1C[C@H]1C: 18.0, 79.4
O/N=C1/CN2CC2O1 → ONC1=CN2CC2O1: 17.6, 82.0